Computed reactions, easiest found (gas phase, electronic energies; products apart; closed-shell steps only; machine-learned potential, ±0.7 kcal/mol)

reaction, barrier, reaction energy (kcal/mol)
C=N/C=N\C(=C)C(C)=O >> CC(=O)C1=NC=NCC1  15.8  -25.1
C=N/C=N\C(=C)C(C)=O >> C=NC1CC(C(C)=O)=N1  42.1  +4.4
C=N/C=N\C(=C)C(C)=O >> C=[N+]1C=N/C(=C(\C)[O-])C1  48.9  +4.4
B[C@@H](C)[C@@H](O)N(C=N)CF >> CC([BH2-][NH+](C=N)CF)C=O  58.3  -12.3
B[C@@H](C)[C@@H](O)N(C=N)CF >> B[C@@H](C)[C@@H](O)NCF.C#N  76.7  +15.8